Calculated reactions (gas phase, electronic energies; from a machine-learned potential)

**Br[C@H]1CC[C@H]2S[C@H]2O1**
  Br.C1=CO[C@@H]2S[C@@H]2C1   barrier 39.2 ± 0.6 kcal/mol
  SC1=COC(Br)CC1   barrier 44.9 ± 2.1 kcal/mol
  S=C1CCC(Br)OC1   barrier 48.7 ± 0.6 kcal/mol
  SC1=CCCC(Br)O1   barrier 54.6 ± 2.1 kcal/mol
  S[C@@H]1C=CC[C@H](Br)O1   barrier 59.7 ± 0.6 kcal/mol
  O=C[C@H]1CC[C@H](Br)S1   barrier 61.9 ± 2.1 kcal/mol
  S=C[C@@H]1CC[C@H](Br)O1   barrier 63.2 ± 0.6 kcal/mol
  O[C@@H]1S[C@@H]1C/C=C/Br   barrier 79.2 ± 0.6 kcal/mol